Calculated reaction path (gas phase, no zero-point energy; from a machine-learned potential, ±0.7 kcal/mol)

C=CC(N)(O)SN(C)CC → C=CC(=O)SN(C)CC.N (loss of ammonia)

24
reactant, positions in Å
C -1.434 1.420 1.358
C -1.761 0.258 0.799
C -1.621 -0.027 -0.662
N -2.759 -0.777 -1.132
O -1.482 1.132 -1.441
S -0.124 -1.046 -0.972
N 1.129 -0.020 -0.467
C 1.796 0.650 -1.581
C 2.084 -0.655 0.446
C 1.473 -1.022 1.782
H -1.054 2.234 0.757
H -1.528 1.570 2.423
H -2.112 -0.570 1.406
H -2.973 -1.554 -0.523
H -2.586 -1.129 -2.067
H -2.329 1.588 -1.384
H 2.388 -0.040 -2.193
H 1.045 1.126 -2.206
H 2.459 1.416 -1.178
H 2.548 -1.537 -0.017
H 2.881 0.074 0.598
H 2.233 -1.460 2.427
H 1.064 -0.139 2.267
H 0.671 -1.747 1.657

24
transition state, 40.3 kcal/mol above the reactant
C -1.968 0.776 2.004
C -1.877 -0.199 1.103
C -1.465 0.082 -0.310
N -2.610 -0.257 -1.305
O -1.292 1.347 -0.677
S -0.077 -1.097 -0.819
N 1.233 -0.048 -0.700
C 1.733 0.411 -1.990
C 2.285 -0.470 0.224
C 1.816 -0.464 1.664
H -1.755 1.794 1.708
H -2.237 0.568 3.030
H -2.056 -1.236 1.365
H -3.515 -0.411 -0.877
H -2.380 -0.967 -1.992
H -2.280 0.878 -1.515
H 2.213 -0.390 -2.568
H 0.903 0.817 -2.560
H 2.459 1.204 -1.819
H 2.689 -1.455 -0.046
H 3.095 0.250 0.103
H 2.638 -0.732 2.327
H 1.447 0.524 1.933
H 1.008 -1.180 1.813

24
product, -3.0 kcal/mol relative to the reactant
C -2.666 1.333 2.195
C -2.082 0.621 1.231
C -0.711 0.965 0.783
N -3.057 -2.005 -0.887
O -0.039 1.868 1.209
S -0.148 -0.172 -0.483
N 1.383 0.443 -0.828
C 1.559 0.742 -2.244
C 2.492 -0.334 -0.268
C 2.479 -0.342 1.246
H -2.143 2.162 2.654
H -3.663 1.100 2.538
H -2.573 -0.216 0.748
H -3.893 -2.507 -1.153
H -2.338 -2.696 -0.718
H -2.759 -1.477 -1.697
H 1.598 -0.155 -2.873
H 0.743 1.375 -2.582
H 2.495 1.288 -2.363
H 2.499 -1.360 -0.661
H 3.402 0.152 -0.623
H 3.347 -0.882 1.621
H 2.496 0.676 1.628
H 1.586 -0.835 1.627

Bond lengths, start to saddle to product (Å; atoms in order): C3-N4 1.44, 1.55, 4.14; O5-H16 0.96, 1.38, 5.20; N4-H16 2.42, 1.20, 1.01